Easiest reactions found, calculated (gas phase, electronic energies; products apart; ±0.02 eV)

Reactant: OC1COB1CCl
Product: C=CO.O=BCCl
Reaction energy: -0.17 eV
Barrier: 1.45 eV

Reactant: OC1COB1CCl
Product: O/C=C/OBCCl
Reaction energy: 0.17 eV
Barrier: 2.65 eV

Reactant: OC1COB1CCl
Product: O=CC(O)BCCl
Reaction energy: 1.12 eV
Barrier: 2.77 eV

Reactant: OC1COB1CCl
Product: COB(C=O)CCl
Reaction energy: -0.26 eV
Barrier: 3.65 eV


Reactant: COC1(Br)CC(C)=N1
Product: Br.C=C1CC(OC)=N1
Reaction energy: 0.76 eV
Barrier: 1.47 eV

Reactant: COC1(Br)CC(C)=N1
Product: C=C(C)/N=C(\Br)OC
Reaction energy: -0.29 eV
Barrier: 1.87 eV

Reactant: COC1(Br)CC(C)=N1
Product: C=O.CC1CC(Br)=N1
Reaction energy: 0.83 eV
Barrier: 2.56 eV

Reactant: COC1(Br)CC(C)=N1
Product: C=C(Br)OC.CC#N
Reaction energy: 0.24 eV
Barrier: 2.99 eV

Reactant: COC1(Br)CC(C)=N1
Product: C=C1CC(Br)(OC)N1
Reaction energy: 0.16 eV
Barrier: 3.45 eV

Reactant: COC1(Br)CC(C)=N1
Product: C=C1CC(Br)=N1.CO
Reaction energy: 1.24 eV
Barrier: 3.58 eV


Reactant: CCC(C)(C#CN)SN
Product: CCC(C)=C=C(N)SN
Reaction energy: -0.20 eV
Barrier: 1.58 eV

Reactant: CCC(C)(C#CN)SN
Product: C=C.CC(=C=CN)SN
Reaction energy: 1.05 eV
Barrier: 2.56 eV

Reactant: CCC(C)(C#CN)SN
Product: CCC(C)(C=C=N)SN
Reaction energy: -0.51 eV
Barrier: 3.31 eV